[4+2] cycloaddition, calculated (gas phase, no zero-point energy; relative to separate molecules; closed-shell steps only; ±0.8 kcal/mol)

barrier in kcal/mol
C#CC=S.CC=C=S → CC=C1SC=C=CS1: 12.7
C=C1CCC=N1.O=NC1(Br)C=N1 → O=N[C@@]1(Br)[C@H]2[C@@H]3CCC(=N3)CN21: 33.1
C=C/C=C\Cl.C=NC#CC=O → C=NC1=C(C=O)CC=CC1Cl: 25.5
C=NC#CC#N.CC1=CC12NS2 → C[C@@]12C(C#N)=C=NC[C@@H]1[C@@]21NS1: 13.8
C=C/C=C\Cl.C=NC#CC=O → C=C[C@@H]1CN=C=C(C=O)[C@@H]1Cl: 20.7
CC(=S)C#CCl.Cc1nsc(=O)o1 → CC1=C=C(Cl)C2(OS1)OC(C)=NS2: 43.1
C=CC=C(N)N.SC1=C2CN2C1 → NC1(N)C=CC[C@@]2(S)CN3C[C@]312: 4.0
C#CC(=O)OC.C#CC1=CON1 → C#C[C@@]1(OC)OC=C=C2NO[C@H]21: 47.8
C=C=C=C[SiH3].O=C=C/C=C/Cl → C=C=C1[C@@H]([SiH3])C(=O)C=C[C@H]1Cl: 18.8
C1=CN=CCC1.CCSC(O)=S → CCS[C@@]1(O)S[C@H]2C=N[C@@H]1CC2: 28.4